Lowest calculated barriers found (gas phase, electronic energies; products apart; from a machine-learned potential)

reaction, barrier, reaction energy (kJ/mol)
C#CSC(O)(C=C)/N=N/C -> C/N=N/C(O)=C/CC=C=S | 68 ± 3 | -97 ± 3
C#CSC(O)(C=C)/N=N/C -> C=CC1(O)[N-]N(C)C=C=[S+]1 | 86 ± 3 | +13 ± 3
C#CSC(O)(C=C)/N=N/C -> C=C=S.C=CC(=O)/N=N/C | 119 ± 3 | +11 ± 3
C#CSC(O)(C=C)/N=N/C -> C#CS.C=CC(=O)/N=N/C | 189 ± 3 | +77 ± 3
C#CSC(O)(C=C)/N=N/C -> C=C=C(O)/N=N/C.C=C=S | 211 ± 3 | +82 ± 3
NC1=C(C=O)C(=O)CC1 -> N=C1CCC(=O)/C1=C/O | 50 ± 3 | +41 ± 3
NC1=C(C=O)C(=O)CC1 -> N=C1CCC(=O)C1C=O | 353 ± 3 | +96 ± 3
NC1=C(C=O)C(=O)CC1 -> N[C@@H]1[C@@H]2CC(=O)[C@]12C=O | 364 ± 9 | +214 ± 3
NC1=C(C=O)C(=O)CC1 -> C/C=C(/N)C(=C=O)C=O | 445 ± 3 | +160 ± 3
NC1=C(C=O)C(=O)CC1 -> NC1=CCC(O)=C1C=O | 460 ± 3 | +80 ± 3